Calculated reaction path (gas phase, no zero-point energy; ±3 kJ/mol)

C=C([C@H](O)OCC)[C@@H](O)F → C=C(C=O)C(O)OCC.F (loss of hydrogen fluoride)

Start (Å)
C -2.08 -1.30 0.46
C -0.97 -1.00 -0.20
C -0.15 -2.03 -0.91
O -0.79 -3.24 -0.91
F 0.02 -1.61 -2.24
C -0.43 0.41 -0.25
O -0.62 1.02 -1.50
O 0.93 0.33 0.10
C 1.55 1.60 0.29
C 1.24 2.18 1.66
H -2.64 -0.53 0.97
H -2.46 -2.31 0.49
H 0.86 -2.09 -0.51
H -0.17 -3.92 -1.19
H -0.98 1.04 0.46
H -0.32 0.40 -2.17
H 2.62 1.40 0.20
H 1.25 2.27 -0.51
H 1.80 3.11 1.80
H 1.53 1.48 2.44
H 0.18 2.41 1.77

Saddle point (Å), 170 kJ/mol above the start
C -2.15 -1.33 0.49
C -0.96 -1.05 -0.03
C -0.12 -2.13 -0.53
O -0.61 -3.28 -0.85
F -0.07 -1.85 -2.46
C -0.40 0.34 -0.19
O -0.52 0.79 -1.50
O 0.93 0.28 0.25
C 1.56 1.56 0.34
C 1.26 2.24 1.66
H -2.78 -0.55 0.90
H -2.50 -2.35 0.53
H 0.96 -2.01 -0.47
H -0.44 -2.96 -1.92
H -0.98 1.05 0.42
H -0.29 0.05 -2.09
H 2.62 1.37 0.24
H 1.25 2.18 -0.51
H 1.79 3.20 1.71
H 1.59 1.62 2.49
H 0.20 2.44 1.78

Product (Å), 12 kJ/mol from the start
C -2.29 -1.37 0.35
C -1.00 -1.10 0.21
C 0.00 -2.20 0.16
O 0.07 -2.99 -0.77
F -0.73 -1.61 -2.82
C -0.47 0.30 0.00
O -0.82 0.82 -1.24
O 0.93 0.17 0.17
C 1.65 1.40 0.09
C 1.54 2.21 1.37
H -3.02 -0.57 0.39
H -2.65 -2.38 0.45
H 0.69 -2.29 1.00
H -0.52 -2.25 -2.16
H -0.88 1.00 0.73
H -0.72 0.12 -1.90
H 2.68 1.11 -0.09
H 1.30 1.97 -0.77
H 2.18 3.09 1.30
H 1.86 1.62 2.22
H 0.53 2.56 1.55

Bond lengths, start to saddle to product (Å; atoms in order): C3–F5 1.41, 1.94, 3.12; O4–H14 0.96, 1.14, 1.68; F5–H14 2.55, 1.29, 0.94